Calculated relative energies of isomers, kcal/mol (gas phase, electronic energies; best shapes found)

C=C(N)/C=C1\CCC(O)S1 < NC1=C[C@@]2(CC[C@H](O)S2)C1 < C[C@@]1(C=C=N)CC[C@H](O)S1 < NC1=CC(S)(CCC=O)C1 < NC1=C/C(=C\CC(O)S)C1 ≈ N=C1C=C(CCC(O)S)C1 < NC1=CC(S)(C/C=C/O)C1 < CCC(O)SC1=CC(N)=C1 < NC1=CC(CCC(O)S)=C1
0.0, 7.9 ± 0.7, 9.3 ± 0.7, 19.3 ± 0.7, 24.9 ± 0.7, 24.9 ± 0.7, 27.4 ± 0.7, 59.7 ± 0.7, 62.0 ± 0.7

---

N[C@@H]1S[C@@]1(N)CO[SiH3] < N/C(=C\O[SiH3])C(N)S < N/C(=C\O[SiH3])C([NH3+])[S-] < N[C@H](/C=[O+]/[SiH2-])[C@@H](N)S
0.0, 2.2 ± 0.6, 18.4 ± 0.6, 55.2 ± 2.1

---

O=C(Br)SSCCCl < S=C(Br)OSCCCl < C[CH-][S+](Cl)SC(=O)Br
0.0, 36.0 ± 0.6, 40.9 ± 0.6

---

C=N/C(=[NH+]/[B-](F)(F)F)C(C)C < CC(C)CN=C=[NH+][B-](F)(F)F < CC1(C)CN=C1[NH2+][B-](F)(F)F
0.0, 6.4 ± 0.8, 8.2 ± 0.8